Calculated start, saddle point and product (gas phase, electronic energies; ±0.02 eV)

CC(C)=C(C)C=N → C=C(C)/C(C)=C\N ([1,5] hydrogen shift)

Start (Å)
C 0.746 -0.005 1.793
C 0.027 0.440 0.555
C -0.631 1.783 0.693
C -0.054 -0.272 -0.588
C -0.839 0.213 -1.785
C 0.585 -1.585 -0.772
N 1.664 -1.954 -0.194
H 0.206 0.346 2.674
H 0.875 -1.080 1.841
H 1.744 0.435 1.825
H -0.960 2.206 -0.251
H -1.495 1.711 1.359
H 0.064 2.484 1.159
H -1.827 0.581 -1.514
H -0.316 1.018 -2.303
H -0.975 -0.593 -2.506
H 0.073 -2.237 -1.488
H 1.899 -2.902 -0.483

Saddle point (Å), 1.22 eV above the start
C 0.834 0.039 1.672
C 0.100 0.524 0.554
C -0.886 1.638 0.775
C 0.167 -0.112 -0.688
C -0.510 0.440 -1.916
C 0.586 -1.453 -0.711
N 1.201 -2.049 0.300
H 0.535 0.430 2.639
H 0.900 -1.295 1.329
H 1.913 -0.018 1.555
H -1.681 1.662 0.034
H -1.327 1.542 1.766
H -0.371 2.600 0.747
H -1.596 0.472 -1.820
H -0.173 1.453 -2.136
H -0.277 -0.175 -2.785
H 0.269 -2.049 -1.564
H 1.105 -3.059 0.266

Product (Å), -0.04 eV from the start
C 0.898 0.395 1.686
C 0.012 0.536 0.688
C -1.224 1.374 0.875
C 0.194 -0.099 -0.632
C -0.147 0.713 -1.852
C 0.616 -1.367 -0.779
N 1.013 -2.255 0.219
H 0.729 0.865 2.646
H 0.713 -1.989 1.147
H 1.821 -0.150 1.549
H -2.121 0.800 0.639
H -1.296 1.731 1.900
H -1.212 2.240 0.213
H -1.202 0.990 -1.876
H 0.431 1.639 -1.885
H 0.071 0.151 -2.758
H 0.706 -1.773 -1.779
H 0.784 -3.214 0.016

Bond lengths, start to saddle to product (Å; atoms in order): C1–H9 1.08, 1.38, 2.45; N7–H9 2.35, 1.31, 1.01